Loss of methanol: 12 computed examples (gas phase, no zero-point energy; products apart; closed-shell steps only; machine-learned potential, ±0.6 kcal/mol)

barrier, reaction energy in kcal/mol
C/C=C(\COC)ON → C=CC(=C)ON.CO: 71.7, +11.7
C=C=C(COC)OCC(C)C → C#CC(=C)OCC(C)C.CO: 72.3, +13.2
C=CC(N)(Br)OC → C=C=C(N)Br.CO: 76.9, +38.1
C=C(C/C(F)=N/N)OC → C=C=C/C(F)=N/N.CO: 80.0, +32.2
COC(C)(C)CC(=O)C(C)Cl → C=C(C)CC(=O)C(C)Cl.CO: 64.8, +18.8
BN(C)CC(C)(C)OC → BN(C)CC(=C)C.CO: 67.0, +16.9
COC1(N)CCOCS1 → CO.N=C1CCOCS1: 51.3, +14.7
CCC(F)(OC)B(C)N → C/C=C(\F)B(C)N.CO: 72.2, +17.5
CO/C(O)=C(/[SiH2]C)SC → CO.C[SiH2]C(=C=O)SC: 42.7, +10.7
COC(C)(Br)OCS → C=C(Br)OCS.CO: 74.5, +30.3
C/C=C(/OC)OCSN → CC#COCSN.CO: 84.2, +43.3
C=CNC(OC)C(C)=S → C=C/N=C\C(C)=S.CO: 58.4, +19.4